Isomers by computed energy, kJ/mol (electronic energies, gas phase; best shapes found; ±1.8 kJ/mol)

| isomer | energy |
|---|---|
| CB1CCOC1 | 0 |
| C=COCBC | 92 |
| C/B=C/COC | 170 |
| C/B=C/OCC | 183 |
| C[B-]1=CC[OH+]C1 | 211 |

| isomer | energy |
|---|---|
| CP(C)C1(BO)CCBO1 | 0 |
| CP(C)/C(BO)=C\CBO | 13 |
| C=CC(BO)(BO)P(C)C | 20 |

| isomer | energy |
|---|---|
| CCC#C/N=C\Br | 0 |
| CC=C=C=NCBr | 24 |
| BrCN=C=C1CC1 | 49 |
| C/C=C\[C]/N=C\Br | 61 |
| Br[CH-][N+]#CC1CC1 | 94 |

| isomer | energy |
|---|---|
| CONC(N)=O | 0 |
| CO/N=C(\N)O | 38 |
| CONC(=N)O | 65 |
| CO/N=C(/[NH3+])[O-] | 145 |